Lowest calculated barriers found (gas phase, no zero-point energy; products apart, ions in contact; ±0.7 kcal/mol)

product, barrier, reaction energy (kcal/mol)

Reactions of CC(=O)OCSCS(C)=O
C[S+]1[CH-]SCOC(C)(O)O1	46.2	34.1
CC(=O)[O-].C[S+]1CSCO1	58.0	32.5
C=O.CC(=O)SCS(C)=O	59.8	24.6  (loss of formaldehyde)
C=S.CC(=O)OCS(C)=O	90.6	30.8